Calculated barriers (gas phase, electronic energies; relative to separate molecules; closed-shell steps only)

reaction, barrier (kcal/mol)
CC(=N)C(=N)N.COC(=N)O -> COC(=O)NC(N)(N)C(C)=N | 3.6 ± 0.8
CC(=N)C(=N)N.COC(=N)O -> COC(=N)/N=C(\N)C(C)=N.O | 55.3 ± 0.9
C/C=N\[SiH](C)CC -> C=C/N=[SiH]\C.CC | 70.6 ± 0.5
C/C=N\[SiH](C)CC -> C[C@@H]1CC[Si@H](C)N1 | 89.8 ± 0.5
CCC(=C=O)C(C)S -> CC[C@@H](C#[O+])[C@H](C)[S-] | 43.0 ± 0.6
CCC(=C=O)C(C)S -> CC[C@@H]1C(=O)S[C@@H]1C | 44.5 ± 0.6
CCC(=C=O)C(C)S -> CC[C@@H](C#[O+])[C@@H](C)[S-] | 45.3 ± 0.6
CCC(=C=O)C(C)S -> CC=S.CCC#CO | 57.3 ± 0.6
CCC(=C=O)C(C)S -> C=CC(=C=O)CC.S | 57.8 ± 0.6
CCC(=C=O)C(C)S -> CC(S)C1(C=O)CC1 | 62.8 ± 2.1
CCC(=C=O)C(C)S -> C=CS.CCC#CO | 71.2 ± 0.6
CCC(=C=O)C(C)S -> C=C.CC(S)C#CO | 72.1 ± 0.6
CC1C=[C-][NH+]=C1Cl -> CC1=C(Cl)N[C]C1 | 15.7 ± 0.5
CC1C=[C-][NH+]=C1Cl -> CC1=C[C]NC1Cl | 19.8 ± 0.5
CC1C=[C-][NH+]=C1Cl -> C#CN/C(Cl)=C/C | 27.3 ± 0.5
CC1C=[C-][NH+]=C1Cl -> CC1[C]NC(Cl)=C1 | 35.9 ± 0.5
CC1C=[C-][NH+]=C1Cl -> CC1C=CN=C1Cl | 39.3 ± 0.5
C=CC(C)P(C)N=C -> C/C=C\CC/N=P/C | 22.6 ± 0.6
C=CC(C)P(C)N=C -> CC1=CCCNP1C | 48.2 ± 0.6
C=CC(C)P(C)N=C -> C/N=P/C.C=CC=C | 50.2 ± 0.6
C=CC(C)P(C)N=C -> C=C/C(C)=P/C.C=N | 53.8 ± 0.6
C=CC(C)P(C)N=C -> C=C/C(C)=P(\C)=N/C | 60.7 ± 0.6
CCCC(C)OC(C)=S -> C/C=C\CC.CC(=O)S | 43.1 ± 0.6
CCCC(C)OC(C)=S -> C=CCCC.CC(=O)S | 44.0 ± 0.6
CCCC(C)OC(C)=S -> C/C=C/CC.CC(=O)S | 44.0 ± 0.6
CCCC(C)OC(C)=S -> C=CCCC.CC(O)=S | 60.6 ± 0.6
CCCC(C)OC(C)=S -> C=C(S)OC(C)CCC | 66.8 ± 0.6
CCCC(C)OC(C)=S -> C[C@@H]1C[C@H](C)O[C@]1(C)S | 72.2 ± 0.7
CCCC(C)OC(C)=S -> C=C=S.CCCC(C)O | 77.1 ± 0.6
CCCC(C)OC(C)=S -> CC=O.CCCC(C)=S | 96.0 ± 0.6
NC(=[OH+])[BH-](Br)CCO -> [NH3+]C(=O)[BH-](Br)CCO | 41.3 ± 0.6
NC(=[OH+])[BH-](Br)CCO -> CCO.NC(=O)BBr | 44.3 ± 0.6
NC(=[OH+])[BH-](Br)CCO -> N.[O+]#C[BH-](Br)CCO | 60.9 ± 0.6
NC(=[OH+])[BH-](Br)CCO -> Br.N=C(O)BCCO | 66.5 ± 0.6
NC(=[OH+])[BH-](Br)CCO -> N=C([OH2+])[BH-](Br)CCO | 67.5 ± 0.6
NC(=[OH+])[BH-](Br)CCO -> O.[NH+]#C[BH-](Br)CCO | 74.7 ± 0.6
NC(=[OH+])[BH-](Br)CCO -> C=C[BH-](Br)C(N)=[OH+].O | 90.9 ± 0.6
C[C@@H]1O[C@](C)(CO)P1C -> C/P=C(\C)CO.CC=O | 50.2 ± 0.7
C[C@@H]1O[C@](C)(CO)P1C -> C/C=P/C.CC(=O)CO | 61.7 ± 0.6
C[C@@H]1O[C@](C)(CO)P1C -> C=C(CO)P(C)C(C)O | 65.8 ± 0.6
C[C@@H]1O[C@](C)(CO)P1C -> C=CP(C)C(C)(O)CO | 69.4 ± 0.6
C[C@@H]1O[C@](C)(CO)P1C -> C=C(C)OC(C)P(C)O | 69.5 ± 0.6
C[C@@H]1O[C@](C)(CO)P1C -> C[C@@H]1O[C@](C)(O)CP1C | 75.0 ± 0.7
C=C=CC(C)CN=C -> C=NCC(=C)/C=C/C | 27.5 ± 0.6
C=C=CC(C)CN=C -> C#C[C@@H]1CNC[C@H]1C | 51.3 ± 0.6
C=C=CC(C)CN=C -> C=C[C@@H]1[C@H](C)[C@H]1N=C | 53.8 ± 0.6
C=C=CC(C)CN=C -> C=C[C@@H]1[C@@H](C)[C@H]1N=C | 55.7 ± 0.6
C=C=CC(C)CN=C -> C#CC.C=CCN=C | 59.7 ± 0.6
CNCSC(C)(C)O -> CC(C)=O.CNCS | 46.6 ± 0.6
CNCSC(C)(C)O -> C[NH+](C[S-])C(C)(C)O | 58.1 ± 0.6
CNCSC(C)(C)O -> C=C(C)SCNC.O | 67.8 ± 0.6
C[C@@H]1N[C@]2(C)CO[C@H]12 -> C=C(C)NC(C)C=O | 39.0 ± 2.1
C[C@@H]1N[C@]2(C)CO[C@H]12 -> CC1=COC1.CC=N | 65.7 ± 2.1
CCC[C@@]1(O/N=N/F)C[C@H]1N -> CCCC(=O)CC=[NH2+].N#N.[F-] | 22.9 ± 0.8
CCC[C@@]1(O/N=N/F)C[C@H]1N -> CC/C=C1\CC1N.O=NNF | 64.3 ± 0.8
CCC[C@@]1(O/N=N/F)C[C@H]1N -> CCCC1=CC1N.O=NNF | 67.8 ± 0.8
CCC[C@@]1(O/N=N/F)C[C@H]1N -> CCCC1=C(N)C1.O=NNF | 69.0 ± 0.8
CCC[C@@]1(O/N=N/F)C[C@H]1N -> CC/C=C1\CC1N.O/N=N/F | 69.8 ± 0.8